[1,5] hydrogen shift: 11 computed examples (gas phase, no zero-point energy; closed-shell steps only; machine-learned potential)

barrier, reaction energy in kcal/mol
CC#CC1=C(C)C1CC → C=C=C=C1[C@H](C)[C@@H]1CC: 74.2 ± 0.4, +1.6 ± 0.4
C/C=C(/N)C1=C(O)CC1=O → C=C/C(N)=C1/C(=O)CC1O: 47.4 ± 0.7, +4.5 ± 0.7
C#CN(CF)[SiH](O)Br → C=C=[N+](CF)[SiH]([O-])Br: 40.1 ± 0.6, +21.0 ± 0.6
C/C=C(\CBr)C(C)=O → C=C/C(CBr)=C(\C)O: 90.0 ± 0.6, +10.1 ± 0.6
C/C=C(/C)C(=C=O)C(C)=O → C=C/C(C)=C(\C=O)C(C)=O: 42.2 ± 0.4, +7.1 ± 0.4
C=C(C)C1=CCNC2N=C12 → C=C(C)C1=C2N=C2NCC1: 77.6 ± 0.7, +11.4 ± 0.8
N=C=C(N=N)C(O)=S → N#C/C(N=N)=C(/O)S: 25.1 ± 0.6, -7.1 ± 0.6
CC1NC=CC=C1N → C[C@H]1N=CC=C[C@H]1N: 50.3 ± 0.6, +5.3 ± 0.6
C=C(/C=C\N)C(=N)C=N → C/C(=C\C=N)C(=N)C=N: 30.4 ± 0.6, -1.1 ± 0.6
C=C1N=C(F)CC1C → CC1=NC(F)=CC1C: 76.2 ± 0.6, +2.2 ± 0.6
C=C=N/C(S)=C/OP → C#C/N=C(/S)COP: 58.9 ± 0.6, +8.7 ± 0.6